[R]CC=C=O with hydroxyborane (addition): computed barriers for 7 substituents R (gas phase, no zero-point energy; relative to separate molecules; lowest routes found; ±3 kJ/mol)

R = acetoxy: BO.CC(=O)OCC=C=O → BOC(=O)CCOC(C)=O

barrier, reaction energy (kJ/mol)
propargyl: 151, -126
isopropenyl: 154, -127
2-oxopropyl: 154, -127
H: 156, -131
acetoxy: 158, -122
bromo: 170, -125
dihydroxyboryl: 177, -119